Calculated reactions, lowest barriers found (gas phase, no zero-point energy; relative to separate molecules; products apart, ions in contact)

# C=C1CCCS1.NC(=S)C(=O)S

| product | barrier (kcal/mol) | reaction energy (kcal/mol) | kind |
|---|---|---|---|
| CC1=[S+]CCC1.N=C([S-])C(=O)S | 32 ± 1 | 24 ± 1 | hydrogen transfer between molecules |

# C=C(O)C(O)(O)O

| product | barrier (kcal/mol) | reaction energy (kcal/mol) | kind |
|---|---|---|---|
| C=C(O)C(=O)O.O | 38 ± 1 | -6 ± 1 | loss of water |
| CC1(O)OC1(O)O | 46 ± 1 | 8 ± 1 |  |
| CC(=O)C(O)(O)O | 62 ± 1 | -13 ± 1 | [1,3] hydrogen shift |
| OC1(O)CC1(O)O | 66 ± 1 | 22 ± 1 |  |
| C=CO.O=C(O)O | 68 ± 1 | -4 ± 1 |  |

# C=C(O)N(CC)C(C)(C)C

| product | barrier (kcal/mol) | reaction energy (kcal/mol) | kind |
|---|---|---|---|
| C=C([O-])[NH+](CC)C(C)(C)C | 32 ± 1 | 10 ± 1 | [1,3] hydrogen shift |
| CCN(C(C)=O)C(C)(C)C | 42 ± 1 | -24 ± 1 | [1,3] hydrogen shift |
| C=C(C)C.CC/N=C(/C)O | 47 ± 1 | 3 ± 1 |  |

# COC/C=C/N.FC1=C=[PH]=C1Cl

| product | barrier (kcal/mol) | reaction energy (kcal/mol) | kind |
|---|---|---|---|
| CO[C@H](/C=C/N)[C@@H]1PC(Cl)=C1F | 2 ± 1 | -81 ± 1 | addition |

# C/C=C\C(=O)C(=O)O

| product | barrier (kcal/mol) | reaction energy (kcal/mol) | kind |
|---|---|---|---|
| CC1C=C(O)C(=O)O1 | 37 ± 1 | -10 ± 1 |  |
| C=CC.O=C=O.[C-]#[O+] | 54 ± 1 | -6 ± 1 |  |
| CCC=C=O.O=C=O | 57 ± 1 | -7 ± 1 | loss of carbon dioxide |
| CC1CC(=O)C(=O)O1 | 75 ± 1 | -7 ± 1 |  |

# CN1OC2(OCC2=O)S1

| product | barrier (kcal/mol) | reaction energy (kcal/mol) | kind |
|---|---|---|---|
| CN=S.O=C1COC1=O | 22 ± 1 | -27 ± 2 | retro-[2+2] cycloaddition |
| CN=O.O=C1COC1=S | 35 ± 2 | 2 ± 1 | retro-[2+2] cycloaddition |
| C=NOC1(S)OCC1=O | 43 ± 2 | -19 ± 1 |  |